Lowest calculated barriers found (gas phase, no zero-point energy; closed-shell steps only; machine-learned potential, ±0.6 kcal/mol)

reaction, reaction energy, barrier (kcal/mol)
C[C@H]1CCC=C[C@H]1Oc1ccccc1>>C[C@H]1CC[C@H]2[C@@H]3C=C[C@H]4C(=C3)O[C@@H]1[C@@H]24,38.5,63.0